Lowest calculated barriers found (electronic energies, gas phase; products apart, ions in contact; closed-shell steps only)

reaction, barrier, reaction energy (kcal/mol)
CCC(Cl)(CC)N(C)[SiH3]>>CCC1(Cl)CC[SiH2]N1C.[H][H],69 ± 1,7 ± 1
CCC(Cl)(CC)N(C)[SiH3]>>C=NC(Cl)(CC)CC.[SiH4],82 ± 1,35 ± 1
CCC(Cl)(CC)N(C)[SiH3]>>C/C=C(/CC)NC.[SiH3]Cl,83 ± 1,8 ± 1
CCC(Cl)(CC)N(C)[SiH3]>>C/C=C(/Cl)CC.CN[SiH3],85 ± 1,22 ± 1
C=C(O)/C(S)=N/CC>>CCNC(=S)C(C)=O,32 ± 1,-21 ± 1
C=C(O)/C(S)=N/CC>>CC/N=C1\SC1(C)O,43 ± 1,8 ± 1
C=C(O)/C(S)=N/CC>>C.C=NC(=S)C(=C)O,67 ± 1,19 ± 1
C=C(O)/C(S)=N/CC>>CC/N=C(\S)C(C)=O,68 ± 1,-10 ± 1
CCC(C)N1O/C1=C\N>>CCC(C)/N=C(/O)C=N,9 ± 2,-64 ± 1
CC=C=C1[C@@H](C)N[C@H]1O>>CC=C=C(C=O)C(C)N,40 ± 1,-16 ± 1
CC=C=C1[C@@H](C)N[C@H]1O>>C=CNC(O)C#CCC,53 ± 1,0 ± 1
CC=C=C1[C@@H](C)N[C@H]1O>>CC=C=CC(C)NC=O,55 ± 1,-26 ± 1
CC=C=C1[C@@H](C)N[C@H]1O>>C=CC(=C=CC)C(N)O,72 ± 1,-7 ± 1
CC=C=C1[C@@H](C)N[C@H]1O>>CC=C=C=CC.N=CO,78 ± 1,12 ± 1
CC=C=C1[C@@H](C)N[C@H]1O>>C/C=C/[C@@]12[C@@H](C)N1[C@H]2O,82 ± 1,3 ± 1
CC(C)C(O)(CO)CCO>>CC(C)/C(=C/CO)CO.O,74 ± 1,17 ± 1
CC(C)C(O)(CO)CCO>>CC(C)/C(=C\O)CCO.O,74 ± 1,15 ± 1
CC(C)C(O)(CO)CCO>>CC(C)/C(=C/O)CCO.O,75 ± 1,13 ± 1
CC(C)C(O)(CO)CCO>>CC(C)C(=O)CCO.CO,85 ± 2,11 ± 1
CN1O[C@]2(F)C[C@H]1[C@H]2C#CO>>C/[N+]([O-])=C/C/C(F)=C\C#CO,31 ± 1,-16 ± 1
CC1=C=C(C(=O)F)OC(C)=N1>>CC#CC(=O)C(=O)F.CC#N,27 ± 1,-3 ± 1
CC1=C=C(C(=O)F)OC(C)=N1>>CC1=N[C@]2(C)OC3=C1[C@]3(F)O2,59 ± 1,52 ± 1
CC1=C=C(C(=O)F)OC(C)=N1>>CC1=NC(C)(C(=O)F)OC#C1,83 ± 1,38 ± 1
CC1=C=C(C(=O)F)OC(C)=N1>>CC(=C=C=O)/N=C(/C)C(=O)F,84 ± 1,-10 ± 1
O=N[C@H]1CCN(O)C[C@H]1[SiH3]>>ON1CC[C@@H]2NO[SiH2][C@@H]2C1,44 ± 1,-44 ± 1
O=N[C@H]1CCN(O)C[C@H]1[SiH3]>>O[N-][C@H]1CC=[N+](O)C[C@H]1[SiH3],57 ± 2,43 ± 2
O=N[C@H]1CCN(O)C[C@H]1[SiH3]>>O/N=C1\CCN(O)CC1[SiH3],64 ± 1,-19 ± 1
N=C(O)NC([SiH3])=S>>NC(=O)NC([SiH3])=S,34 ± 1,-16 ± 1
N=C(O)NC([SiH3])=S>>N=C(O)/N=C(\[SiH3])S,39 ± 1,11 ± 1
N=C(O)NC([SiH3])=S>>N#CO.N=C([SiH3])S,49 ± 1,40 ± 1
N=C(O)NC([SiH3])=S>>N=C=NC([SiH3])=S.O,58 ± 1,32 ± 1
N=C(O)NC([SiH3])=S>>OC1N[SiH2]C(=S)N1,58 ± 1,-22 ± 1
N=C(O)NC([SiH3])=S>>N#CNC([SiH3])=S.O,73 ± 1,23 ± 1
BC(=C)CC=C>>C=C1BCCC1,17 ± 1,-25 ± 1
BC(=C)CC=C>>C=C1BC(C)C1,20 ± 1,0 ± 1
BC(=C)CC=C>>B[C@]12CC[C@@H]1C2,54 ± 1,6 ± 1
BC(=C)CC=C>>BC(=C)C.C#C,67 ± 1,37 ± 1
BC(=C)CC=C>>BC1(C)CC1=C,74 ± 1,13 ± 1
C[C@]1([SiH2]Cl)C[C@@H](N)C1=O>>CC1([SiH2]Cl)C[CH-][NH2+]C1=O,47 ± 1,44 ± 1
C[C@]1([SiH2]Cl)C[C@@H](N)C1=O>>C/C(CC(N)C=O)=[SiH]/Cl,55 ± 1,27 ± 1
C[C@]1([SiH2]Cl)C[C@@H](N)C1=O>>C=C(CC(N)C=O)[SiH2]Cl,68 ± 1,1 ± 1
C[C@]1([SiH2]Cl)C[C@@H](N)C1=O>>CC1([SiH2]Cl)C=CC1=O.N,70 ± 1,18 ± 1
C[C@]1([SiH2]Cl)C[C@@H](N)C1=O>>CC(C)([SiH2]Cl)C(=O)C=N,93 ± 1,-3 ± 1
COCC(=O)/C=C(/[O-])C[N+](=O)[O-]>>COCC1=CC(=O)CO1.O=N[O-],38 ± 1,16 ± 1
COCC(=O)/C=C(/[O-])C[N+](=O)[O-]>>C=[N+]([O-])O/C([O-])=C\C(=O)COC,56 ± 1,19 ± 1